Retro-[4+2] cycloaddition: 12 computed examples (electronic energies, gas phase; closed-shell steps only; ±0.6 kcal/mol)

(barrier; kcal/mol)
CC1C=C(F)OC(C)(C)C1 → C/C=C/C(=O)F.C=C(C)C: 41
FC1=C[C@@H]2C[C@H]1CS2 → C=S.FC1=CCC=C1: 37
OC1=CNCNC1O → C=N.N=C/C(O)=C\O: 66
COC1=C(Cl)SC=NC1 → C#N.C=C(OC)C(=S)Cl: 36
C/C(Cl)=C1/C=NCNC1=S → C=NC=C=C(C)Cl.N=C=S: 79
C=C1C=C(F)SCC1 → C=C.C=C=CC(F)=S: 68
CC1=C(C)SC(O)NN1 → CC(=N)C(C)=S.N=CO: 32
C=NC1=C=NC(F)=C(C)P1N → C=N/C(C#N)=P\N.CC#CF: 51
O=C1CC2=NN2C1 → C=C1N=N1.C=C=O: 55
CNC1(C)CC2=C1ONCC2 → C=C1CC(C)(NC)C1=O.C=N: 24
CSC1NC=C=C(C)S1 → C#CC(C)=S.CSC=N: 35
OC1=CNCNC1O → C=N.N=C/C(O)=C/O: 58